Calculated reactions, lowest barriers found (gas phase, no zero-point energy; products apart; closed-shell steps only)

reaction, barrier, reaction energy (kcal/mol)
C#CC(C)(O)COC>>C#CC(=C)COC.O,72.3 ± 0.3,13.3 ± 0.3
C#CC(C)(O)COC>>C#C/C(C)=C/OC.O,73.8 ± 0.3,8.0 ± 0.3
C#CC(C)(O)COC>>C#C.COCC(C)=O,78.5 ± 0.4,14.2 ± 0.3
C#CC(C)(O)COC>>C=C1OC1(C)COC,79.0 ± 0.3,1.6 ± 0.3
C#CC(C)(O)COC>>COCC1(C)C=C1O,84.3 ± 2.0,17.9 ± 0.3
C#CC(C)(O)COC>>C.C#CC(=O)COC,92.0 ± 0.3,13.5 ± 0.3
C#CC(C)(O)COC>>C#CC(C)=O.COC,92.7 ± 0.3,15.1 ± 0.3
C#CC(C)(O)COC>>C=O.CC=C=C(C)O,94.6 ± 0.3,6.0 ± 0.3